Calculated relative energies of isomers, kJ/mol (gas phase, no zero-point energy; best shapes found)

CC/C(=C\C(=O)C=N)CCl  0
CCC(=C=C(O)C=N)CCl  70 ± 3
CCC1=C(/C(O)=C\N)C1Cl  131 ± 3

---

Cc1ccc(C(C)[O-])cc1  0
Cc1c[c-]c(C(C)O)cc1  64 ± 2
Cc1ccc([C-](C)O)cc1  67 ± 2
[CH2-]C(O)c1ccc(C)cc1  105 ± 2

---

ClC1=CC=C(Cl)CC1  0
C/C=C(/Cl)C1C=C1Cl  245 ± 2
C=C[C@@H](Cl)[C@H]1C=C1Cl  252 ± 2
ClC1=CC1C1(Cl)CC1  274 ± 2

---

C=N/C(=C\C)C(C)(C)S  0
C=C/C(=N\C)C(C)(C)S  3 ± 3
CN1CC=C1C(C)(C)S  63 ± 3

---

C[C@@H]1C=C[Si@H](S)O1  0
C[C@@H]1C=C[Si@@H](S)O1  0
S[SiH]1C=CCCO1  9 ± 2
C#C[SiH](S)OCC  113 ± 2
C=C1S[SiH]1OCC  127 ± 2

---

C=C=C/C(=N/C)OCC  0
C#C/C=C(\NC)OCC  2 ± 3
C#CC/C(=N/C)OCC  6 ± 3
C=C=C[C@@]1(NC)O[C@H]1C  43 ± 3
C=C=C/C(=[NH+]\[CH2-])OCC  152 ± 3

---

CC1OCNC1=O  0
CC1OCN=C1O  35 ± 2
CCOCN=C=O  45 ± 2
C=NC(O)C(C)=O  75 ± 2
C=NC(C)(O)C=O  91 ± 2
C=C/C(O)=N\CO  91 ± 2
C=N[C@@]1(O)O[C@H]1C  162 ± 2

---

COC(=O)C(C)[O-]  0
COC(C)([O-])C=O  14 ± 1
CO/C([O-])=C(/C)O  18 ± 1
[CH2-]C(O)C(=O)OC  98 ± 1

---

C=C=CC(BCBr)[SiH]=S  0
CC#C[SiH](S)/C=B\CBr  4 ± 3
C=C=C1[C@@H](BCBr)[Si@H]1S  61 ± 3

---

O=N[C@H]1/C(=N\O)CC[C@H]1F  0
ON1ON=C2CC[C@@H](F)[C@H]21  58 ± 3
O=N[C@@H]1[C@H](F)CC[C@H]1N=O  64 ± 3
O=N[C@@H]1[C@H](F)CC[C@@H]1N=O  87 ± 3